Computed reactions and their energies (gas phase, electronic energies; products apart; ±0.6 kcal/mol)

{"reactant": "CCC#COC(=O)NC", "reactions_kcal_mol": [{"product": "CCC=C=O.CN=C=O", "reaction_energy": -10.2}, {"product": "CCC#CO.CN=C=O", "reaction_energy": 19.4}, {"product": "CNC(=O)OC=C1CC1", "reaction_energy": -6.4}]}